Addition: 10 computed examples (electronic energies, gas phase; relative to separate molecules; closed-shell steps only; machine-learned potential, ±0.6 kcal/mol)

barrier, reaction energy in kcal/mol
C/C=C/S(C)=O.O>>CC(O)CS(C)=O  44  -16
C/C=C/c1ccc(F)cc1.P>>CC(P)Cc1ccc(F)cc1  48  -21
C=C(C)N.O>>CC(N)CO  69  -8
C#N.C=C/C=C/O>>C/C=C\C(O)C#N  38  -19
C=C(C)OC(F)(F)F.COO>>COOCC(C)OC(F)(F)F  53  -19
C=C(C)Oc1ccccc1.C=P>>C=PC1C=CC(OC(=C)C)=CC1  46  6
C=C/C=C\S(C)(=O)=O.F>>C=CC(F)C=S(C)(=O)O  36  31
C#C/C=C/C=C.CC(=O)O>>C=C=CC(C=C)OC(C)=O  51  -8
C=C/C=C/Cl.[SiH4]>>C/C=C\C([SiH3])Cl  33  -27
C=C/C=C/C(=O)O.C=P>>CPCC=C=CC(=O)O  29  -15